Computed barriers and reaction energies (electronic energies, gas phase; products apart; ±0.6 kcal/mol)

reactant: CC1=C(C)[NH:1][CH:2]([NH2:3])C1
product: CC1=C(C)[N:1]=[CH:2]C1.[NH3:3]
bonds: broken N1–H4, C2–N3; formed N3–H4
barrier: 52 kcal/mol
reaction energy: 10 kcal/mol

reactant: CC1=[C:1](C)C[CH:3]([NH2:4])[NH:2]1
product: CC([CH:1](C)C[CH:3]=[NH:4])=[NH:2]
bonds: broken N2–C3, N4–H5; formed C1–H5
barrier: 56 kcal/mol
reaction energy: 7 kcal/mol

reactant: CC1=C(C)[NH:1][CH:2]([NH2:3])C1
product: C/C(C[CH:2]=[NH:3])=C(\C)[NH2:1]
bonds: broken N1–C2, N3–H4; formed N1–H4
barrier: 57 kcal/mol
reaction energy: 10 kcal/mol

reactant: CC1=C(C)[CH2:3][CH:1]([NH2:2])N1
product: Cc1[nH][cH:1][cH:3]c1C.[NH3:2]
bonds: broken C1–N2, C3–H4; formed N2–H4
barrier: 66 kcal/mol
reaction energy: -3 kcal/mol

reactant: CC1=C(C)[CH2:3][CH:2](N)[NH:1]1
product: CC(/C(C)=[CH:3]\[CH2:2]N)=[NH:1]
bonds: broken N1–C2, C3–H4; formed C2–H4
barrier: 70 kcal/mol
reaction energy: 14 kcal/mol

reactant: CC1=[C:1](C)CC(N)[NH:2]1
product: CC1=[N:2][C@H](N)C[C@H:1]1C
bonds: broken N2–H3; formed C1–H3
barrier: 76 kcal/mol
reaction energy: -6 kcal/mol